Loss of formaldehyde, calculated (gas phase, no zero-point energy; products apart, ions in contact; closed-shell steps only)

(reaction energy; kJ/mol)
- CC/C(C)=C(\F)CO → C=O.CC/C(C)=C\F: +86 ± 2
- OCC[C@](F)(CO)[C@H](P)CO → C=O.OCCC(F)(CO)CP: +93 ± 3
- OCC[C@](F)(CO)[C@H](P)CO → C=O.C[C@](F)(CO)[C@H](P)CO: +84 ± 3
- COCO/C(C)=C1\C=CC=[O+]1 → C=O.CC(=O)c1ccc[o+]1C: +195 ± 2
- C=CC(CO)[Se]C → C/C=C/[Se]C.C=O: +85 ± 2
- CCN(C/C=C/F)OC → C=O.CCNC/C=C/F: -72 ± 3
- C/C=C/C(C)CC=O → C=C(C)/C=C/C.C=O: +105 ± 1
- C=C(CC)C(O)CO → C=O.CC/C(C)=C\O: +77 ± 1
- C=C(CBr)C(C)(N)C=O → C=C(CBr)C(C)=N.C=O: +89 ± 3
- OCCC1=NPOCCS1 → C=C1NPOCCS1.C=O: +107 ± 3